Loss of carbon dioxide: 5 computed examples (electronic energies, gas phase; products apart; closed-shell steps only)

(reaction energy, barrier; kcal/mol)
C/[N+](=C/CC(=O)O)[B-](F)(F)F → C=C[NH+](C)[B-](F)(F)F.O=C=O: 2.2 ± 0.8, 41.1 ± 0.8
C/[N+](=C/CC(=O)O)[B-](F)(F)F → C/C=[N+](/C)[B-](F)(F)F.O=C=O: -6.8 ± 0.8, 75.6 ± 0.8
C/C=C(/N=N/C(=O)O)OC → C/C=C(/N=N)OC.O=C=O: -7.2 ± 0.7, 40.0 ± 0.7
COC1BN(C)OC1=O → C/N=B/COC.O=C=O: -34.3 ± 0.6, 43.9 ± 2.1
O=C1OCC=CCO1 → C=CC1CO1.O=C=O: 6.3 ± 0.3, 51.7 ± 0.4